Substituent effects on [R]C[Si](C)(C)Cl with formic acid, computed (electronic energies, gas phase; reactants and products apart; closed-shell steps only; lowest routes found; machine-learned potential, ±0.8 kcal/mol)

R = tert-butyl: CC(C)(C)C[Si](C)(C)Cl.O=CO → CC(C)(C)CC=O.C[Si](C)(O)Cl

barrier, reaction energy (kcal/mol)
propargyl: 62, -17
tert-butyl: 76, -17
cyclobutyl: 79, -16
trimethylsilyl: 82, -14
methoxycarbonyl: 84, -12